Lowest calculated barriers found (gas phase, no zero-point energy; products apart, ions in contact)

**N#C[C@H](O)[C@@H](O)C=O**
→ N#CC=O.O/C=C/O: barrier 172 ± 2 kJ/mol, reaction energy 145 ± 2 kJ/mol
→ N=C=CO.O=CC=O: barrier 235 ± 2 kJ/mol, reaction energy 218 ± 2 kJ/mol
→ N#C/C(O)=C\C=O.O: barrier 314 ± 2 kJ/mol, reaction energy 33 ± 2 kJ/mol
→ N=C1O[C@@H](C=O)[C@H]1O: barrier 315 ± 3 kJ/mol, reaction energy 64 ± 2 kJ/mol
→ N#CC(O)/C(O)=C\O: barrier 322 ± 2 kJ/mol, reaction energy 44 ± 2 kJ/mol
→ O=CC(O)C=O.[C-]#[NH+]: barrier 349 ± 2 kJ/mol, reaction energy 137 ± 2 kJ/mol

**O=C[C@H](O)[C@@H](O)F**
→ O/C=C/O.O=CF: barrier 158 ± 2 kJ/mol, reaction energy 92 ± 2 kJ/mol
→ O[C@@H](F)[C@H]1O[C@H]1O: barrier 192 ± 2 kJ/mol, reaction energy 64 ± 2 kJ/mol
→ O/C=C\O.O=CF: barrier 192 ± 2 kJ/mol, reaction energy 72 ± 2 kJ/mol
→ F.O=CC(O)C=O: barrier 196 ± 2 kJ/mol, reaction energy 53 ± 2 kJ/mol
→ O[C@H]1[C@H](O)O[C@H]1F: barrier 244 ± 2 kJ/mol, reaction energy 54 ± 2 kJ/mol
→ F.O=C/C(O)=C/O: barrier 254 ± 2 kJ/mol, reaction energy 29 ± 2 kJ/mol
→ O=CC(O)F.[C-]#[O+].[H][H]: barrier 279 ± 2 kJ/mol, reaction energy 129 ± 2 kJ/mol
→ O/C=C(/O)C(O)F: barrier 305 ± 2 kJ/mol, reaction energy 44 ± 2 kJ/mol
→ O=CC=O.OCF: barrier 454 ± 2 kJ/mol, reaction energy 116 ± 2 kJ/mol

**O=C[C@H](O)[C@H](O)C(=O)O**
→ O=C1O[C@@H](O)[C@H](O)[C@@H]1O: barrier 171 ± 2 kJ/mol, reaction energy -19 ± 2 kJ/mol
→ O=CC=O.OC=C(O)O: barrier 210 ± 2 kJ/mol, reaction energy 203 ± 2 kJ/mol
→ O.O=CC(O)C=O.[C-]#[O+]: barrier 235 ± 2 kJ/mol, reaction energy 122 ± 2 kJ/mol
→ O=C(O)[C@H]1O[C@@H](O)[C@@H]1O: barrier 241 ± 2 kJ/mol, reaction energy 56 ± 2 kJ/mol
→ O=C[C@@H]1OC(O)(O)[C@H]1O: barrier 247 ± 2 kJ/mol, reaction energy 99 ± 2 kJ/mol
→ O=C(O)C(O)/C(O)=C\O: barrier 310 ± 2 kJ/mol, reaction energy 38 ± 2 kJ/mol
→ O=C=O.O=CC(O)CO: barrier 343 ± 2 kJ/mol, reaction energy -26 ± 2 kJ/mol
→ O=C(O)CO.O=CC=O: barrier 416 ± 2 kJ/mol, reaction energy 91 ± 2 kJ/mol

**O=C[C@H](O)[C@H](O)Oc1ccccc1**
→ O=C1C=CC=CC1.O=CC(O)C=O: barrier 205 ± 2 kJ/mol, reaction energy 141 ± 2 kJ/mol
→ O.O=C/C=C(\O)Oc1ccccc1: barrier 351 ± 2 kJ/mol, reaction energy -7 ± 2 kJ/mol
→ O=C[C@@H]1O[C@H]2C=CC=C[C@@H]2O[C@H]1O: barrier 404 ± 2 kJ/mol, reaction energy 128 ± 2 kJ/mol
→ C=O.O=CC(O)Oc1ccccc1: barrier 473 ± 2 kJ/mol, reaction energy 108 ± 2 kJ/mol

**O=C[C@H](O)[C@H](O)C1CC1**
→ O/C=C\O.O=CC1CC1: barrier 148 ± 2 kJ/mol, reaction energy 91 ± 2 kJ/mol
→ O=CC(O)CC/C=C\O: barrier 262 ± 2 kJ/mol, reaction energy -31 ± 2 kJ/mol
→ CC/C=C\O.O=CC=O: barrier 276 ± 2 kJ/mol, reaction energy 61 ± 2 kJ/mol
→ C=CC[C@@H](O)[C@@H](O)C=O: barrier 301 ± 9 kJ/mol, reaction energy -30 ± 2 kJ/mol
→ O=CC1CC1.O=CCO: barrier 393 ± 2 kJ/mol, reaction energy 62 ± 2 kJ/mol

**O=C[C@H](O)[C@H](O)[SiH3]**
→ O/C=C\O.O=C[SiH3]: barrier 160 ± 2 kJ/mol, reaction energy 125 ± 2 kJ/mol
→ O[C@H]1[C@@H](O)O[C@@H]1[SiH3]: barrier 214 ± 2 kJ/mol, reaction energy 49 ± 2 kJ/mol
→ O=CC(O)C[SiH2]O: barrier 259 ± 2 kJ/mol, reaction energy -191 ± 2 kJ/mol
→ O.O=C/C=C(\O)[SiH3]: barrier 293 ± 2 kJ/mol, reaction energy -10 ± 2 kJ/mol
→ O/C=C(/O)C(O)[SiH3]: barrier 325 ± 2 kJ/mol, reaction energy 39 ± 2 kJ/mol

**O=C[C@H](O)[C@H](O)[N+](=O)[O-]**
→ O=CC(O)C=O.O=NO: barrier 115 ± 3 kJ/mol, reaction energy 52 ± 3 kJ/mol
→ O=C/C(O)=C\O.O=NO: barrier 198 ± 3 kJ/mol, reaction energy 53 ± 3 kJ/mol
→ O=C[N+](=O)O.[O-]/C=C\O: barrier 202 ± 3 kJ/mol, reaction energy 192 ± 9 kJ/mol
→ O=C1ON(O)[C@@H](O)[C@H]1O: barrier 231 ± 3 kJ/mol, reaction energy -39 ± 3 kJ/mol
→ O/C=C\O.O=CON=O: barrier 232 ± 3 kJ/mol, reaction energy 70 ± 3 kJ/mol
→ O=C[C@H](O)[C@H](O)ON=O: barrier 262 ± 3 kJ/mol, reaction energy -1 ± 3 kJ/mol
→ O=CC(O)/C(O)=[N+](/[O-])O: barrier 294 ± 3 kJ/mol, reaction energy 56 ± 3 kJ/mol

**C#C[C@H](O)[C@@H](O)C=O**
→ C#CC=O.O/C=C\O: barrier 164 ± 1 kJ/mol, reaction energy 109 ± 1 kJ/mol
→ OC=C=CO/C=C/O: barrier 208 ± 1 kJ/mol, reaction energy 80 ± 1 kJ/mol
→ C=C=CO.O=CC=O: barrier 221 ± 1 kJ/mol, reaction energy 88 ± 1 kJ/mol
→ OC1=C=COCC1O: barrier 283 ± 1 kJ/mol, reaction energy 59 ± 1 kJ/mol
→ C#CC(O)/C(O)=C\O: barrier 311 ± 1 kJ/mol, reaction energy 44 ± 1 kJ/mol
→ O=C[C@@H]1OC=C[C@@H]1O: barrier 340 ± 1 kJ/mol, reaction energy -99 ± 1 kJ/mol

**O=C[C@H](O)[C@@H](O)c1ccc(Cl)cc1**
→ O/C=C/O.O=Cc1ccc(Cl)cc1: barrier 163 ± 4 kJ/mol, reaction energy 112 ± 4 kJ/mol
→ O/C=C1/C=CC(Cl)=CC1.O=CC=O: barrier 261 ± 4 kJ/mol, reaction energy 209 ± 4 kJ/mol
→ O=CC(O)c1ccc(Cl)cc1.[C-]#[O+].[H][H]: barrier 291 ± 4 kJ/mol, reaction energy 117 ± 4 kJ/mol
→ O=C[C@@H]1O[C@@]2(C=CC(Cl)=CC2)[C@@H]1O: barrier 348 ± 4 kJ/mol, reaction energy 182 ± 4 kJ/mol
→ O=C[C@@H]1O[C@H]2CC(Cl)=CC=C2[C@@H]1O: barrier 360 ± 4 kJ/mol, reaction energy 119 ± 4 kJ/mol
→ O=CC=O.OCc1ccc(Cl)cc1: barrier 439 ± 4 kJ/mol, reaction energy 107 ± 4 kJ/mol
→ C=O.O=CC(O)c1ccc(Cl)cc1: barrier 455 ± 4 kJ/mol, reaction energy 96 ± 4 kJ/mol

**O=C[C@H](O)[C@H](O)C(F)(F)F**
→ O/C=C/O.O=CC(F)(F)F: barrier 179 ± 3 kJ/mol, reaction energy 149 ± 3 kJ/mol
→ O[C@@H]1[C@@H](C(F)(F)F)O[C@H]1O: barrier 236 ± 3 kJ/mol, reaction energy 51 ± 3 kJ/mol
→ O[C@@H]([C@H]1O[C@H]1O)C(F)(F)F: barrier 239 ± 3 kJ/mol, reaction energy 72 ± 3 kJ/mol
→ O/C=C(/O)C(O)C(F)(F)F: barrier 261 ± 3 kJ/mol, reaction energy 37 ± 3 kJ/mol
→ O=CC(O)C(F)(F)F.[C-]#[O+].[H][H]: barrier 286 ± 3 kJ/mol, reaction energy 115 ± 3 kJ/mol
→ O.O=C/C=C(\O)C(F)(F)F: barrier 291 ± 3 kJ/mol, reaction energy 10 ± 3 kJ/mol
→ O=CC=O.OCC(F)(F)F: barrier 428 ± 3 kJ/mol, reaction energy 88 ± 3 kJ/mol
→ FC(F)F.O=CC(O)C=O: barrier 438 ± 3 kJ/mol, reaction energy 70 ± 3 kJ/mol

**N[C@H](O)[C@@H](O)C=O**
→ NC=O.O/C=C/O: barrier 157 ± 2 kJ/mol, reaction energy 70 ± 2 kJ/mol
→ N=CO.O/C=C\O: barrier 162 ± 2 kJ/mol, reaction energy 95 ± 2 kJ/mol
→ OC1[C@@H](O)N[C@@H]1O: barrier 223 ± 2 kJ/mol, reaction energy 63 ± 2 kJ/mol
→ N=CC(O)C=O.O: barrier 242 ± 2 kJ/mol, reaction energy 71 ± 2 kJ/mol
→ N[C@@H]1O[C@@H](O)[C@@H]1O: barrier 244 ± 2 kJ/mol, reaction energy 54 ± 2 kJ/mol

**CO[C@H](O)[C@@H](O)C=O**
→ CO.O=CC(O)C=O: barrier 209 ± 1 kJ/mol, reaction energy 72 ± 1 kJ/mol
→ CO[C@@H]1O[C@H](O)[C@@H]1O: barrier 228 ± 1 kJ/mol, reaction energy 44 ± 1 kJ/mol
→ CO.O=C/C(O)=C/O: barrier 279 ± 1 kJ/mol, reaction energy 47 ± 1 kJ/mol
→ COC(O)C=O.[C-]#[O+].[H][H]: barrier 292 ± 2 kJ/mol, reaction energy 127 ± 1 kJ/mol
→ COC(O)/C(O)=C\O: barrier 310 ± 1 kJ/mol, reaction energy 37 ± 1 kJ/mol